Easiest reactions found, calculated (electronic energies, gas phase; reactants and products apart; closed-shell steps only; from a machine-learned potential)

CO[C@H](O)[C@@](C)(N)OC(C)=O

| product | barrier (kcal/mol) | reaction energy (kcal/mol) | kind |
|---|---|---|---|
| CC(=O)O.COC(O)C(C)=N | 17 ± 1 | 14 ± 1 | loss of acetic acid |
| CO[C@@H]1O[C@@](C)(O)O[C@]1(C)N | 46 ± 1 | 6 ± 1 |  |
| C=C(O)O[C@](C)(N)[C@@H](O)OC | 73 ± 1 | 28 ± 1 | [1,3] hydrogen shift |
| C=C=O.CO[C@H](O)[C@@](C)(N)O | 78 ± 1 | 37 ± 1 | loss of ketene |
| CC(=O)O.CO/C(O)=C(/C)N | 79 ± 1 | 22 ± 1 | loss of acetic acid |

---

C=C(C)C(=N)CC(C)=O

| product | barrier (kcal/mol) | reaction energy (kcal/mol) | kind |
|---|---|---|---|
| C=C(C)OCC(C)=C=N | 61 ± 1 | 31 ± 1 | [3,3] sigmatropic shift |
| CC1=CC(=N)C(C)(C)O1 | 67 ± 1 | -11 ± 1 |  |
| C=C1CC(=N)C(C)CO1 | 67 ± 1 | 5 ± 1 |  |
| C=C1COC(C)CC1=N | 68 ± 1 | 6 ± 1 |  |
| C=C(O)CC(=N)C(=C)C | 69 ± 1 | 10 ± 1 | [1,3] hydrogen shift |
| CC(=O)CC1=NC1(C)C | 72 ± 2 | 21 ± 1 |  |
| CC1=C2CC(C)(N2)OC1 | 77 ± 1 | 72 ± 1 |  |
| C=C(C)C#N.CC(C)=O | 97 ± 1 | 7 ± 1 | loss of acetone |
| C=CC.CC(=O)CC#N | 108 ± 1 | 12 ± 1 | loss of propene |

---

C=COC=O.CC#CB(C)C

| product | barrier (kcal/mol) | reaction energy (kcal/mol) | kind |
|---|---|---|---|
| C=C=C(B(C)C)C(C)OC=O | 35 ± 1 | -24 ± 1 | addition |
| C=C=C(CCOC=O)B(C)C | 37 ± 1 | -22 ± 1 | addition |
| C=COB(C)C#CC.CC=O | 39 ± 1 | -24 ± 1 |  |
| C/C=C(/C=C\OC=O)B(C)C | 74 ± 2 | -32 ± 1 | addition |